Reactions found by calculation (gas phase, no zero-point energy; reactants and products apart; machine-learned potential)

C/C=[C:1](/[Br:2])[NH:3]C>>CC=[C:1]=[N:3]C.[BrH:2]
broken C1-Br2, N3-H4; formed Br2-H4
barrier 1.42 ± 0.02 eV, ΔE = 0.97 ± 0.02 eV

C[NH:2]/C(Br)=C\[CH3:1]>>C/[N:2]=C(\Br)C=[CH2:1].[H:3][H:4]
broken C1-H3, N2-H4; formed H3-H4
barrier 2.64 ± 0.02 eV, ΔE = 1.09 ± 0.02 eV

C/C=[C:1](/[Br:2])[NH:3][CH3:4]>>CC=[C:1]=[NH:3].[Br:2][CH3:4]
broken C1-Br2, N3-C4; formed Br2-C4
barrier 3.58 ± 0.02 eV, ΔE = 0.90 ± 0.02 eV

* * *

C=C=CC(/N=C(/CN)[OH:2])=[S:1]>>C=C=C/C(=N/C(CN)=[O:2])[SH:1]
broken O2-H3; formed S1-H3
barrier 0.27 ± 0.03 eV, ΔE = 0.03 ± 0.03 eV

NC/C(=[N:3]/C(C=C=[CH2:1])=[S:2])[OH:4]>>NCC([NH:3]/C(=C\C#[CH:1])[SH:2])=[O:4]
broken C1-H5, O4-H6; formed S2-H6, N3-H5
barrier 1.94 ± 0.03 eV, ΔE = -0.12 ± 0.03 eV

* * *

CCN(OC)[CH:1](C)N=[S:2]>>CCN(OC)/[C:1](C)=N/[SH:2]
broken C1-H3; formed S2-H3
barrier 2.16 ± 0.09 eV, ΔE = -1.05 ± 0.09 eV

CC[N:1]([O:2]C)[CH:3](C)N=S>>CC/[N:1]=[C:3](/C)N=S.C[OH:2]
broken N1-O2, C3-H4; formed O2-H4
barrier 2.29 ± 0.09 eV, ΔE = -0.89 ± 0.09 eV

CCN(C(C)N=[S:3])[O:1][CH3:2]>>CCN(C(C)/N=[S+:3]\[CH3:2])[O-:1]
broken O1-C2; formed C2-S3
barrier 2.44 ± 0.09 eV, ΔE = -0.31 ± 0.09 eV

CC(N=S)[N:2]([CH2:1]C)[O:3]C>>CC(N=S)/[N:2]=[CH:1]/C.C[OH:3]
broken C1-H4, N2-O3; formed O3-H4
barrier 2.59 ± 0.09 eV, ΔE = -0.83 ± 0.09 eV

CC(N=S)[N:2]([CH2:1]C)[O:3]C>>CC(N=S)/[N:2]=[CH:1]\C.C[OH:3]
broken C1-H4, N2-O3; formed O3-H4
barrier 2.72 ± 0.09 eV, ΔE = -0.68 ± 0.09 eV

* * *

O=C1CO[NH:1][C:2]12CN[O:3]2>>O=C1CO[N:1]=[C:2]1CN[OH:3]
broken N1-H4, C2-O3; formed O3-H4
barrier 1.28 ± 0.09 eV, ΔE = -1.02 ± 0.03 eV

* * *

CC[C:1]1=C(OC)[N:2]([OH:3])CC1=O>>CC[C:1]1([OH:3])C(=O)C[N:2]=C1OC
broken N2-O3; formed C1-O3
barrier 1.75 ± 0.09 eV, ΔE = -1.58 ± 0.03 eV

CCC1=C(OC)[N:1]([OH:2])[CH2:3]C1=O>>CCC1=C(OC)[N:1]=[CH:3]C1=O.[OH2:2]
broken N1-O2, C3-H4; formed O2-H4
barrier 2.49 ± 0.03 eV, ΔE = -0.71 ± 0.03 eV

CO[C:3]1=[C:2](C[CH3:1])C(=O)CN1O>>CO[CH:3]1N(O)CC(=O)[C:2]12C[CH2:1]2
broken C1-H4; formed C1-C2, C3-H4
barrier 4.04 ± 0.09 eV, ΔE = 0.67 ± 0.03 eV

CCC1=C(OC)[N:1]([OH:2])[CH2:3]C1=O>>CC/C(C(=O)[CH3:3])=C(\OC)[N:1]=[O:2]
broken N1-C3, O2-H4; formed C3-H4
barrier 4.71 ± 0.03 eV, ΔE = 1.12 ± 0.04 eV

* * *

N[PH:1]/C=C1/NO1.OC[C:3](CO)=[NH:2]>>N[P:1](/C=C1/NO1)[C:3](CO)(CO)[NH2:2]
broken P1-H4; formed P1-C3, H4-N2
barrier 1.53 ± 0.04 eV, ΔE = -0.97 ± 0.04 eV